Loss of ethylene: 12 computed examples (electronic energies, gas phase; products apart; closed-shell steps only; from a machine-learned potential)

barrier, reaction energy in kcal/mol
- CCO/C=C(\NN)C(C)C → C=C.CC(C)C(C=O)NN: 50 ± 1, 13 ± 1
- CCO/C=C(/P)CF → C=C.O=CC(P)CF: 50 ± 1, 14 ± 1
- C=CN(CC)CC(C)=O → C/C=N/CC(C)=O.C=C: 57 ± 1, 16 ± 1
- C=C(Br)C(CC)(CF)OCS → C/C(Br)=C(/CF)OCS.C=C: 58 ± 1, 27 ± 1
- C=CC(CC)P(C)S → C/C=C\P(C)S.C=C: 61 ± 1, 26 ± 1
- CCC(=C=N)C(C)NS → C=C.CC(C#CN)NS: 63 ± 1, 40 ± 1
- CCN1CC=C1CBr → BrCC1=CCN1.C=C: 76 ± 1, 23 ± 1
- CC/N=C(\F)N1CC1 → C=C.N=C(F)N1CC1: 78 ± 1, 20 ± 1
- CCN(C)C(=O)C/C=C/S → C=C.CNC(=O)C/C=C/S: 85 ± 1, 20 ± 1
- C=CC(O)(C=C)C(=C)C → C=C.C=CC(=O)C(=C)C: 86 ± 1, 8 ± 1
- C=C/C(O)=C(/C=N/O)CC → C=C.C=C/C(O)=C/C=N/O: 87 ± 2, 25 ± 1
- CCC#CC1=NC(=O)CC1 → C#CC1=NC(=O)CC1.C=C: 111 ± 1, 32 ± 1